Computed reactions and their energies (gas phase, electronic energies; products apart; closed-shell steps only; ±2 kJ/mol)

From CC1CC=C(O)C1(C)C
  CC1CCC(=O)C1(C)C   ΔE = -49 kJ/mol  ([1,3] hydrogen shift)
  C.CC1=C(O)C=CC1C   ΔE = 72 kJ/mol  (loss of methane)
  CC(C)C(C)CC=C=O   ΔE = 58 kJ/mol

From C=C(C#N)C=C=C=O
  N#CC1=CC(=C=O)C1   ΔE = -15 kJ/mol  (ring closure (ring of 4))
  C#CC#N.C#CC=O   ΔE = 196 kJ/mol

From C[C@@H](C=O)[C@H](O)C(=N)[SiH3]
  CC1=CO[C@@](N)([SiH3])[C@H]1O   ΔE = -3 kJ/mol
  C/C=C\O.N=C([SiH3])C=O   ΔE = 109 kJ/mol
  C[C@@H]1[C@H](O)C([SiH3])=N[C@@H]1O   ΔE = -24 kJ/mol
  C/C(=C/O)C(O)C(=N)[SiH3]   ΔE = 22 kJ/mol
  C[C@@H]1[C@H](O)[C@@H]2N[C@H]1O[SiH2]2   ΔE = -161 kJ/mol
  C[C@@H](C=O)[C@@H](C=N)O[SiH3]   ΔE = -84 kJ/mol
  CCC=O.N=C([SiH3])C=O   ΔE = 74 kJ/mol
  CC(C=O)C=O.N=C[SiH3]   ΔE = 101 kJ/mol

From C=NC(O)N(N)/C(N)=C/Br
  N/N=C(\N)C(Br)C/N=C/O   ΔE = -114 kJ/mol  ([3,3] sigmatropic shift)
  N=C1[C@@H](Br)CN[C@@H](O)N1N   ΔE = -116 kJ/mol
  NN1/C(=C/Br)NCNC1O   ΔE = -48 kJ/mol
  N/C(=C\Br)N1NCNC1O   ΔE = -52 kJ/mol

From C=C(C)OC(=S)NC
  C=C(C)O/C(S)=N\C   ΔE = 69 kJ/mol  ([1,3] hydrogen shift)
  CC(C)=O.CN=C=S   ΔE = 7 kJ/mol  (loss of acetone)
  C#CC.CNC(=O)S   ΔE = 104 kJ/mol
  C=C(C)O.CN=C=S   ΔE = 53 kJ/mol
  C=C=C.CNC(=O)S   ΔE = 110 kJ/mol
  C=C1CSC(NC)O1   ΔE = 35 kJ/mol

From CC[C@@H]([SiH3])[C@@H](C)CO
  CC[C@H]1[SiH2]OC[C@@H]1C.[H][H]   ΔE = -57 kJ/mol  (loss of hydrogen)
  CCC([SiH2]O)C(C)C   ΔE = -177 kJ/mol
  C=C(C)C([SiH3])CC.O   ΔE = 29 kJ/mol  (loss of water)
  C=O.CCC([SiH3])CC   ΔE = 79 kJ/mol  (loss of formaldehyde)

From CC(=O)OC1(Cl)COC1
  CC(=O)Cl.O=C1COC1   ΔE = 66 kJ/mol
  CC(=O)OC1=COC1.Cl   ΔE = 106 kJ/mol  (loss of hydrogen chloride)
  C[C@]12OC[C@](Cl)(CO1)O2   ΔE = -35 kJ/mol
  C=C(Cl)OC(C)=O.C=O   ΔE = 54 kJ/mol  (retro-[2+2] cycloaddition)
  C=C(O)OC1(Cl)COC1   ΔE = 111 kJ/mol  ([1,3] hydrogen shift)

From CC1=C([SiH3])C(C)C=N1
  CC1=NCC(C)=C1[SiH3]   ΔE = -20 kJ/mol  ([1,5] hydrogen shift)
  CC1=CN=C(C)C1[SiH3]   ΔE = -15 kJ/mol  ([1,5] hydrogen shift)
  CC1=NC(C)C=C1[SiH3]   ΔE = -14 kJ/mol  ([1,5] shift of a group)
  CC1=NC=CC1(C)[SiH3]   ΔE = -3 kJ/mol  ([1,5] shift of a group)
  CC1=NCC(C)C1=[SiH2]   ΔE = 77 kJ/mol  ([1,5] hydrogen shift)
  CC1=NC[C@@H]2C[C@]12[SiH3]   ΔE = 37 kJ/mol